Loss of propene, calculated (electronic energies, gas phase; products apart; closed-shell steps only; from a machine-learned potential, ±0.7 kcal/mol)

reaction energy in kcal/mol
CCCC(C)/C(=C/Cl)CC → C/C=C(\CC)CCl.C=CC: 24
C=C(N)OCCC → C=CC.CC(N)=O: -8
C=CCC1(C(=O)S)CCNC1 → C=CC.O=C(S)C1=CCNC1: 22
CC(=C=O)C(N)(F)OC(C)C → C=CC.CC(=C=O)C(N)(O)F: 17
CC(CCl)PN(C)O → C=CC.CN(O)PCl: 5
C=C(C)C(C)C(=S)[SiH2]CCO → C=CC.CC(=C=S)[SiH2]CCO: 20